[1,5] shift of a group: 6 computed examples (electronic energies, gas phase; closed-shell steps only; machine-learned potential, ±3 kJ/mol)

barrier, reaction energy in kJ/mol
- C/[S+]=C(/CS)OC(C)=O → C/[O+]=C(/C)OC(=S)CS: 282, 75
- C=C1CC(F)N=C1C → CC1=C(CF)CC=N1: 312, 21
- CB1C(C)=CC=CP1C → CB1P=CC=CC1(C)C: 156, 81
- CC1CC=NC=C1O → CC1CC=C(O)C=N1: 272, 1
- C=CC(=C=C(C)C)OC → CC#C/C(=C\CC)OC: 324, 8
- C=C1N=COC(=C)C1C → C=C1C/C(=N/C=O)C1C: 325, 54